Isomers by computed energy, kcal/mol (electronic energies, gas phase; best shapes found)

| isomer | energy |
|---|---|
| C#CCCC(=S)OCCC | 0.0 |
| C#CCCC(=S)CCCO | 8.6 ± 0.7 |
| C=C=CSC(=C)OCCC | 17.2 ± 0.7 |
| C#CC/C=C(\S)OCCC | 17.6 ± 0.7 |
| CCCOC1CC=C=CS1 | 20.9 ± 0.7 |
| CCCOC1(S)C=C=CC1 | 49.3 ± 0.7 |

| isomer | energy |
|---|---|
| CC(=O)OCC(=S)OCO | 0.0 |
| CC(=O)O/C=C(/S)OCO | 16.5 ± 0.7 |
| CC1(O)OC=C(OCO)S1 | 24.7 ± 0.7 |
| C=C(O)OCC(=S)OCO | 30.2 ± 0.7 |

| isomer | energy |
|---|---|
| C=C=C(N)C#N | 0.0 |
| N=C1C=CC1=N | 3.1 ± 0.4 |
| C#CC(=N)C=N | 14.1 ± 0.4 |
| C#CC(N)=C=N | 29.1 ± 0.4 |
| C=C1C(=N)C1=N | 39.4 ± 0.4 |
| C#CC1(N)C=N1 | 40.8 ± 0.5 |
| NC1=C=CN=C1 | 45.9 ± 2.0 |
| N=C1C=C=C1N | 46.8 ± 0.5 |

| isomer | energy |
|---|---|
| O=C(O)C(CCl)OPS | 0.0 |
| CC1(Cl)OPSC1(O)O | 2.9 ± 0.6 |
| OC1(O)SPOCC1Cl | 3.3 ± 0.6 |
| OC1(O)CC(Cl)OPS1 | 4.2 ± 0.6 |
| OC1(O)SPOC1CCl | 6.4 ± 0.6 |